Substitution at oxygen, calculated reaction energy and barrier (electronic energies, gas phase; relative to the pair in contact; products in contact; closed-shell steps only)

(reaction energy, barrier; kcal/mol)
CC(=O)c1ccc([N+](=O)[O-])cc1.[Br-] → CC(=O)c1ccc(N=O)cc1.[O-]Br: 62.7 ± 1.0, 65.9 ± 0.9
COC(C)=O.[C-]#N → C[C]OC.[N-]=C=O: 43.3 ± 0.5, 72.8 ± 0.6
CC(=O)B(O)O.O=[N+]=O → CC(=O)B(O)[OH+][O-].N#[O+]: 62.3 ± 0.6, 67.8 ± 0.7
O=CCF.O=[N+]=O → N#[O+].[O-]/[O+]=C\CF: 45.6 ± 0.5, 50.5 ± 0.6
COC(=O)C(C)=O.O=[N+]=O → COC(=O)/C(C)=[O+]\[O-].N#[O+]: 33.7 ± 0.7, 40.5 ± 0.8
CC(=O)CC(=O)O.O=[N+]=O → CC(=O)CC(=[OH+])O[O-].N#[O+]: 38.2 ± 0.7, 45.2 ± 0.7
COC(=O)C(C)=O.O=[N+]=O → C/[O+]=C(\O[O-])C(C)=O.N#[O+]: 35.5 ± 0.7, 40.5 ± 0.8
O=CCCl.O=[N+]=O → N#[O+].[O-]/[O+]=C\CCl: 37.4 ± 0.5, 45.8 ± 0.5
CC(=O)NC(C)=O.O=[N+]=O → CC(=O)/[NH+]=C(/C)O[O-].N#[O+]: 36.8 ± 0.7, 42.8 ± 0.7